Isomers, calculated energies in kcal/mol (gas phase, electronic energies; best shapes found; ±0.6 kcal/mol)

CC1CC(=N)C(P)=C1O  0.0
CC1=C(O)C(P)=C(N)C1  6.7
CC1C=C(N)C(P)=C1O  7.7
CC1=CC(N)C(P)=C1O  11.4
CC1CC(=[NH2+])C([PH-])=C1O  19.8
C[C@@]12C[C@]1(N)[C@@H](P)C2=O  30.2
C[C@@]12C[C@]1(N)[C@H](P)C2=O  31.1

CC12COC=C1SC2=O  0.0
C[C@@]12CO[C@@H](C1=O)C2=S  19.6
CC(=C=S)COC=C=O  32.9